Calculated reactions, lowest barriers found (gas phase, electronic energies; products apart; closed-shell steps only)

Reactions of C[C@@H]1OC[C@H]1SS

| product | barrier (kcal/mol) | reaction energy (kcal/mol) | kind |
|---|---|---|---|
| C=CSS.CC=O | 59.7 ± 0.5 | 5.8 ± 0.5 | retro-[2+2] cycloaddition |
| C=CC(CO)SS | 63.5 ± 0.5 | -6.1 ± 0.5 |  |
| C/C=C/SS.C=O | 64.3 ± 0.5 | 12.2 ± 0.5 | retro-[2+2] cycloaddition |
| CC1OCC1=S.S | 72.6 ± 2.1 | 22.2 ± 0.5 | loss of hydrogen sulfide |